Isomers, calculated energies in kcal/mol (gas phase, electronic energies; best shapes found; machine-learned potential, ±0.6 kcal/mol)

| isomer | energy |
|---|---|
| CC[C@@H](O)[C@H](C)C(=O)F | 0 |
| C[C@H]1CO[C@](O)(F)[C@H]1C | 2 |
| C[C@H]1CO[C@@](O)(F)[C@H]1C | 2 |
| C[C@H](C(=O)F)[C@@H](C)CO | 3 |
| C/C(=C(/O)F)C(C)CO | 27 |

| isomer | energy |
|---|---|
| CC(C)C(=N)C=C=S | 0 |
| CC(C)C1=CC(=S)N1 | 10 |
| C[C@@H]1C[C@@]12C=C(S)N2 | 30 |
| CC(C)C1=CC(S)=N1 | 38 |

| isomer | energy |
|---|---|
| Nc1ccoc1/C=C/Cl | 0 |
| N[C@@]12C=C[C@@H](Cl)[C@@H]1C2=O | 24 |
| NC1=C2C=C[C@@H](O2)[C@@H]1Cl | 60 |
| NC1=C[C@@H]2OC1=C[C@@H]2Cl | 68 |
| N[C@]12[C]O[C@@H]3[C@@H](Cl)[C@H]1[C@@H]32 | 73 |

| isomer | energy |
|---|---|
| C/N=C(C)\N=N\SCN | 0 |
| C=C(/N=N/SCN)NC | 2 |
| CNC1=NN(SCN)C1 | 15 |